Computed reactions and their energies (gas phase, no zero-point energy; ±0.5 kcal/mol)

Reactant: C=N/C(Cl)=N\CC
Product: C/C=N\C(Cl)=N/C
Reaction energy: -3.1 kcal/mol